Calculated reactions and barriers (gas phase, no zero-point energy; relative to separate molecules; products apart, ions in contact)

reactant: N[CH2:2][O:3]C1=[N:4]C1.S=C1C(Br)[NH:1]1
product: C1C(=[O:3])[NH:4]1.[NH2+]=[CH2:2].[S-]C1=[N:1]C1Br
bonds: broken N1-H5, C2-O3; formed H5-N4
reaction energy: -6.2 ± 0.9 kcal/mol
barrier: -0.8 ± 0.8 kcal/mol

reactant: C1N=C1OC[NH2:2].S=[C:1]1NC1Br
product: [S-][C@:1]1([NH2+:2]COC2=NC2)N[C@H]1Br
bonds: formed C1-N2
reaction energy: 8.4 ± 0.8 kcal/mol
barrier: 15.8 ± 0.8 kcal/mol

reactant: O=[C:4]=C1CC[N:3]1[O:2][CH3:1]
product: O=[CH:4]C1=[N:3]CC1.[CH2:1]=[O:2]
bonds: broken C1-H5, O2-N3; formed C4-H5
reaction energy: -32.8 ± 0.6 kcal/mol
barrier: 25.1 ± 0.6 kcal/mol

reactant: C[O:1][N:2]1CCC1=[C:3]=O
product: C[O:1][C:3](=O)C1=[N:2]CC1
bonds: broken O1-N2; formed O1-C3
reaction energy: -65.5 ± 0.6 kcal/mol
barrier: 29.2 ± 0.6 kcal/mol

reactant: CO[N:1]1C(=[C:3]=O)C[CH2:2]1
product: CO/[N:1]=C1/C[CH2:2][C:3]1=O
bonds: broken N1-C2; formed C2-C3
reaction energy: -27.4 ± 0.6 kcal/mol
barrier: 34.8 ± 2.1 kcal/mol